Calculated relative energies of isomers, kcal/mol (electronic energies, gas phase; best shapes found; from a machine-learned potential, ±0.6 kcal/mol)

C/N=C1\OC(C)CC1=O < C/N=C1/OC(C)(C)C1=O < C=C(C)OC(=C=O)NC
0.0, 13.3, 41.3